Computed barriers for different R in [R]C1CO1 with bromide (electronic energies, gas phase; relative to the pair in contact; lowest routes found; ±0.5 kcal/mol)

R = benzyl: [Br-].c1ccc(CC2CO2)cc1 → [O-]CC(Br)Cc1ccccc1

barrier, kcal/mol
OCC1CO1.[Br-] → [O-]CC(Br)CO: 17.3
N#CC1CO1.[Br-] → N#CC(Br)C[O-]: 20.6
FC(F)C1CO1.[Br-] → [O-]CC(Br)C(F)F: 23.6
C=CCC1CO1.[Br-] → C=CCC(Br)C[O-]: 24.8
[Br-].c1ccc(CC2CO2)cc1 → [O-]CC(Br)Cc1ccccc1: 26.0